Isomers, calculated energies in kcal/mol (electronic energies, gas phase; best shapes found; ±0.7 kcal/mol)

CP(C)C1CCC=C1CCl  0
CP1C[C@]2(CCl)CCC[C@H]12  1
C/C=C\C(=C/P(C)C)CCl  17